Calculated reaction energies (gas phase, no zero-point energy; relative to separate molecules; products in contact; from a machine-learned potential)

{"reactant": "C#CCC(=S)C(C)(C)N", "reactions_kcal_mol": [{"product": "CC(C)(N)c1cccs1", "reaction_energy": -51.2, "error": 0.6}, {"product": "CC(C)(N)C1C=C=CS1", "reaction_energy": 23.8, "error": 2.1}, {"product": "C#C/C=C(\\S)C(C)(C)N", "reaction_energy": -3.1, "error": 0.6, "type": "[1,3] hydrogen shift"}]}

{"reactant": "CC1=NC(O)C1.N=C1OC1O", "reactions_kcal_mol": [{"product": "CC1=[NH+]C(O)C1.N=C([O-])C=O", "reaction_energy": -10.6, "error": 0.8}]}

{"reactant": "FS[C@@]12CC[C@@H]1CN2S", "reactions_kcal_mol": [{"product": "F[S+]1[C-]2CCC2CN1S", "reaction_energy": 14.6, "error": 0.6, "type": "[1,2] shift of a group"}, {"product": "F[C@]12CC[C@H](CN1S)S2", "reaction_energy": -47.9, "error": 0.6}, {"product": "C=CCC/C(=N/S)SF", "reaction_energy": -17.4, "error": 0.6}, {"product": "FC1CCC(=S)N(S)C1", "reaction_energy": -54.2, "error": 0.6}]}

{"reactant": "C1COSC1.[SiH3]CN1CC1", "reactions_kcal_mol": [{"product": "SCCCO[SiH2]CN1CC1", "reaction_energy": -58.1, "error": 0.7}]}